Calculated barriers for different R in [R]COC(=O)OC with acetaldehyde enolate (substitution at carbon) (gas phase, no zero-point energy; relative to the pair in contact; products in contact; closed-shell steps only; lowest routes found)

R = ethynyl: C#CCOC(=O)OC.C=C[O-] → C#CCOC(=O)[O-].C=COC

barrier, reaction energy (eV)
R = difluoromethyl, 0.45 ± 0.04, -1.12 ± 0.04
R = 4-pyridyl, 0.52 ± 0.05, -0.95 ± 0.05
R = phenyl, 2.39 ± 0.03, -0.80 ± 0.03
R = ethynyl, 2.43 ± 0.02, -0.85 ± 0.02
R = vinyl, 2.46 ± 0.02, -0.80 ± 0.02
R = acetyl, 2.62 ± 0.02, -0.62 ± 0.02